Lowest calculated barriers found (gas phase, electronic energies; reactants and products apart; machine-learned potential)

product, barrier, reaction energy (kJ/mol)

# C=C1C=CC1=O.C=C1CC1(C)Cl
C[C@]1(Cl)C[C@]12CCC1=C[C@H]2C1=O	118 ± 4	-43 ± 4  ([4+2] cycloaddition)
C[C@]1(Cl)C[C@]12CC1=C[C@@H](C2)C1=O	134 ± 4	-38 ± 4  ([4+2] cycloaddition)
C=C1C2=C[C@H]1C[C@]1(C[C@@]1(C)Cl)O2	203 ± 4	113 ± 4  ([4+2] cycloaddition)
C=C1C2=C[C@H]1[C@]1(CO2)C[C@@]1(C)Cl	209 ± 4	118 ± 4  ([4+2] cycloaddition)

# [SiH3][C@H]1C2=C[C@H]21
C1=C[C@@H]2[SiH2][C@H]12	92 ± 2	-144 ± 1
[SiH3]C=C1C=C1	146 ± 1	-96 ± 2  (ring opening)

# C=C[C@H](C)C(=C=S)[C@@H](O)S
C=CC(C)C(=C=S)C=O.S	161 ± 3	25 ± 3  (loss of hydrogen sulfide)
C=CC(C)C(=C=S)C=S.O	172 ± 3	18 ± 3  (loss of water)
C=CC(C)C=C=S.OC=S	178 ± 3	48 ± 3
C=C[C@H](C)[C@@H]1C(=S)S[C@@H]1O	229 ± 3	-74 ± 3
C[C@@H]1O[C@@H](S)C(=C=S)[C@H]1C	239 ± 3	-62 ± 3

# OOB1C=NSN1O
OO[B-]1(O)C=N[S+]=N1	69 ± 2	-78 ± 2  ([1,2] shift of a group)
ON1[S+]=NC[B-]12OO2	251 ± 3	99 ± 3